[1,3] shift of a group, calculated (gas phase, no zero-point energy; closed-shell steps only; machine-learned potential)

(reaction energy, barrier; kJ/mol)
C=C1C[C@H](Cl)[C@H](O)[C@@]1(O)Br → OC1=C(CBr)C[C@H](Cl)[C@@H]1O: -22 ± 3, 132 ± 3
C=CC1(O)[C@H](C)[C@H]1C → C[C@H]1CC=C(O)[C@@H]1C: -114 ± 1, 187 ± 8
C[Si]1(C)CC(=O)CS1 → C=C1CS[Si](C)(C)O1: -53 ± 2, 199 ± 3
SSC1=CCC(Br)C1 → S=C1C[C@H](Br)C[C@@H]1S: +11 ± 2, 214 ± 9
COC(F)=C=C=C1CC1 → CC(=C=C1CC1)C(=O)F: -200 ± 3, 245 ± 3
C[SiH2]/C(C)=C/CF → C=CC(C)(F)[SiH2]C: +2 ± 2, 258 ± 2